Calculated reaction energies (electronic energies, gas phase; reactants and products apart; ±0.7 kcal/mol)

From CN(C)[C@H](O)C[C@@H](O)F
→ CNC.O=CCC(O)F: ΔE = 16 kcal/mol  (loss of dimethylamine)
→ CN(C)C(O)CC=O.F: ΔE = 13 kcal/mol  (loss of hydrogen fluoride)
→ CN(C)C(O)/C=C/O.F: ΔE = 21 kcal/mol  (loss of hydrogen fluoride)
→ CN(C)/C=C/C(O)F.O: ΔE = 14 kcal/mol  (loss of water)
→ CC(O)F.CN(C)C=O: ΔE = -3 kcal/mol
→ CNC.O/C=C/C(O)F: ΔE = 26 kcal/mol  (loss of dimethylamine)
→ CN(C)C(O)/C=C\F.O: ΔE = 28 kcal/mol  (loss of water)
From C=C(C)C(C)N1C=CC1=C
→ C=C=C/C=N\C(C)C(=C)C: ΔE = -6 kcal/mol  (ring opening)
→ C=C1CC=N1.C=CC(=C)C: ΔE = 10 kcal/mol
→ C=CC(=C)C.CC1=CC=N1: ΔE = 40 kcal/mol
From CC=C=C(SCNN)C(C)=N
→ C/C=C/C(=S)C(C)=N.C=NN: ΔE = -1 kcal/mol
→ CC=C=C(SC=N)C(C)=N.N: ΔE = -14 kcal/mol  (loss of ammonia)
From C=CC(C)(OC)C(=C)CC
→ C=C(CC)/C(C)=C/C.C=O: ΔE = 6 kcal/mol  (loss of formaldehyde)
→ CC[C@]12CC[C@H]1[C@]2(C)OC: ΔE = 11 kcal/mol
→ C#C.CC/C(C)=C(/C)OC: ΔE = 37 kcal/mol  (loss of acetylene)
→ C=C1CC[C@H](C)[C@]1(C)OC: ΔE = -19 kcal/mol
→ C=C1CCCCC1(C)OC: ΔE = -21 kcal/mol
From C=C1NOCC1CO
→ C=O.CC1=CCON1: ΔE = 19 kcal/mol  (loss of formaldehyde)
→ CC1=NOCC1CO: ΔE = -17 kcal/mol  ([1,3] hydrogen shift)
→ C=C(CO)C(=C)NO: ΔE = 7 kcal/mol
From CC1CCP1.NC/N=C(/S)Cl
→ CC1CCP1Cl.NC/N=C/S: ΔE = -19 kcal/mol
→ C[C@H]1CCP1N(CN)[C@H](S)Cl: ΔE = -22 kcal/mol  (addition)
From CC(=O)C(O)CC(C)(C)F
→ CC(C)(F)C[C@H]1O[C@@]1(C)O: ΔE = 18 kcal/mol
→ C=C(C)CC(O)C(C)=O.F: ΔE = 18 kcal/mol  (loss of hydrogen fluoride)
→ C=C(O)C(O)CC(C)(C)F: ΔE = 13 kcal/mol  ([1,3] hydrogen shift)
→ C.CC(C)(F)CC=O.[C-]#[O+]: ΔE = 19 kcal/mol
→ C/C(O)=C(\O)CC(C)(C)F: ΔE = 10 kcal/mol  ([1,3] hydrogen shift)
→ CC(=O)C=O.CC(C)(C)F: ΔE = 19 kcal/mol
→ CC(C)(F)CC=O.CC=O: ΔE = 21 kcal/mol  (loss of acetaldehyde)
From CC(F)=C=C1CCC12C=C2N
→ C[C@]1(F)C#CCCC2=C[C@@]21N: ΔE = -2 kcal/mol  ([3,3] sigmatropic shift)
→ CC(F)=C=CCCC1=CC1=N: ΔE = -5 kcal/mol
→ C=C(N)C1=CCC1=C=C(C)F: ΔE = -30 kcal/mol